Calculated relative energies of isomers, kcal/mol (gas phase, electronic energies; best shapes found; from a machine-learned potential)

O=C=NC1=CCNSC1  0.0
NC/C=C(\C=S)N=C=O  5.5 ± 0.6
O=C1N=C2CSNCC12  19.9 ± 0.6
O=C/N=C1/CSN2CC12  29.7 ± 0.6
[O-]/C=N/C1=CCN[S+]=C1  56.0 ± 2.1

C/C=N/SSCC  0.0
CCS/C(C)=N/S  4.2 ± 2.1
CCS/C=N/SC  11.3 ± 2.1
CCSC(C)N=S  27.3 ± 2.1

CC1=NCN(C)[SiH2]1  0.0
C=C1NCN(C)[SiH2]1  9.1 ± 0.5
C=NC(=C)[SiH2]NC  16.1 ± 0.5
CN[SiH2]C1=NCC1  21.1 ± 0.5
C=NC1(C)[SiH2]N1C  39.5 ± 0.5

CC/C=[O+]\[B-](F)(F)F  0.0
CCC(F)OB(F)F  3.1 ± 0.6
CC1C[O+]1[B-](F)(F)F  17.3 ± 0.6

CC(C)[Si](C)(C)F  0.0
C[Si](C)(C)CCF  43.7 ± 0.5
CC(F)[Si](C)(C)C  46.9 ± 0.5

CCC1=CCC(C)C1=O  0.0
C=C1CC=C(CC)C1O  21.2 ± 0.4
C=C(C=O)C/C=C/CC  27.7 ± 0.4
C=C1CC[C@]2(CC)O[C@H]12  28.9 ± 0.4
C=CC/C=C(\C=O)CC  30.1 ± 0.4
C/C=C1\[C@H](O)[C@@]2(C)C[C@@H]12  49.3 ± 0.4
C=C1CC1/C(=C\O)CC  54.5 ± 0.4

O=CCC1=CCC(F)C1  0.0
C=COC1=CCC(F)C1  15.5 ± 0.6
C/C=[O+]\[C-]1C=CC(F)C1  58.1 ± 2.1

FCCc1ccccc1  0.0
FCC=C1C=CCC=C1  28.9 ± 0.6
FC1CC12C=CCC=C2  42.4 ± 0.6
FCCC1=C=CC=CC1  75.8 ± 0.7

CC(=O)CC(C)(F)Cl  0.0
CC(=O)CC(F)CCl  3.2 ± 0.6
CC(=O)CC(Cl)CF  4.8 ± 0.6
C/C(O)=C/C(F)CCl  13.0 ± 0.6
C=C(O)CC(F)CCl  15.2 ± 0.6

CC#CC(CS)NC#N  0.0
CC(=C=CCS)N=C=N  2.7 ± 0.6
CC#CC(CS)N=C=N  4.3 ± 0.6
C/C=C1\C(CS)N1C#N  10.0 ± 0.6